Calculated reaction energies (gas phase, no zero-point energy; relative to separate molecules; products apart, ions in contact)

product, reaction energy (kcal/mol)

# C=CC(=C)C.COCOCC1CO1
C=C(C)[C@H](C)[C@@H](OC)OC[C@@H]1CO1	-21.7 ± 0.5

# CC(C)C1=CC(=O)C=CC1([O-])F
CC(C)C1(F)C=C([O-])C=CC1=O	5.3 ± 0.8
CC(C)C1=CC([O-])=CC(F)C1=O	6.0 ± 0.8
CC(C)C1=CC([O-])(F)C=CC1=O	2.5 ± 0.8
C[C@H]1C[C@@]12C=C([O-])C=CC2=O.F	9.8 ± 0.8
CC(C)F.O=C1C=C=C([O-])C=C1	47.6 ± 0.8

# O/C=N\CO
C=NC=O.O	13.2 ± 0.3